Computed reactions and barriers (gas phase, no zero-point energy; relative to the pair in contact; products in contact; ±0.6 kcal/mol)

OCC[O:1][OH:2].[O-][N+]([O-])=[CH2:3]>>O=[N+]([O-])[CH2:3][O-:2].OCC[OH:1]
broken O1–O2, O2–H4; formed O1–H4, O2–C3
barrier 24.5 kcal/mol; reaction energy -63.3 kcal/mol

C(C[OH:3])[O:1][OH:2].[O-][N+]([O-])=[CH2:4]>>O=[N+]([O-])[CH2:4][O:1]CC[O-:3].[OH2:2]
broken O1–O2, O3–H5; formed O1–C4, O2–H5
barrier 30.7 kcal/mol; reaction energy -48.2 kcal/mol

OC[CH2:1][O:2][OH:3].[O-][N+](=[CH2:4])[O-:5]>>OC[CH:1]=[O:2].[O-][N+](=[CH-:4])[OH:5].[OH2:3]
broken C1–H6, O2–O3, C4–H7; formed O3–H7, H6–O5
barrier 39.1 kcal/mol; reaction energy -31.8 kcal/mol

C=[N+]([O-])[O-].OC[CH2:1][O:2][OH:3]>>C=[N+]([O-])[O-].OC[CH:1]=[O:2].[OH2:3]
broken C1–H4, O2–O3; formed O3–H4
barrier 44.0 kcal/mol; reaction energy -61.3 kcal/mol